Calculated reactions (gas phase, electronic energies; relative to separate molecules; machine-learned potential)

reaction, barrier (kcal/mol)
C#[N+][O-].Nc1ccc(CC(=O)F)cc1 >> Nc1ccc(C=C=O)cc1.O/N=C\F  51.5 ± 1.0
C#[N+][O-].Nc1ccc(CC(=O)F)cc1 >> Nc1ccc(C2(F)CON=CO2)cc1  77.1 ± 1.0
C#[N+][O-].O=C(F)Cc1ccncc1 >> O=C(F)Cc1cc[n+](/C=N\[O-])cc1  19.1 ± 1.0
C#[N+][O-].O=C(F)Cc1ccncc1 >> O/N=C\F.O=C=Cc1ccncc1  52.5 ± 0.9
C#[N+][O-].O=C(F)Cc1ccncc1 >> C#N.O=C(F)CC1=CC=N[C@@H]2O[C@H]12  92.0 ± 2.3
C#[N+][O-].O=C(F)Cc1ccc(C(F)(F)F)cc1 >> FC1(Cc2ccc(C(F)(F)F)cc2)OC=NO1  18.5 ± 1.2
C#[N+][O-].O=C(F)Cc1ccc(C(F)(F)F)cc1 >> O=C(F)CC1=CC=C(C(F)(F)F)[C@@H]2ON=C[C@H]12  22.9 ± 1.2